Calculated reactions, lowest barriers found (gas phase, electronic energies; reactants and products apart)

Reactions of CC1C(=S)NCC=C1F

| product | reaction energy (kcal/mol) | barrier (kcal/mol) |
|---|---|---|
| CC1C(F)=CCN=C1S | +9 ± 1 | 35 ± 1 |
| CC1=C(S)NCC=C1F | +14 ± 1 | 58 ± 1 |
| C.Fc1cc[nH]c(=S)c1 | -1 ± 1 | 74 ± 1 |
| CC1=C([S-])[NH2+]CC=C1F | +26 ± 1 | 74 ± 1 |
| CC(C=S)/C(F)=C\C=N | +29 ± 1 | 78 ± 1 |
| C/C=C(/F)CCN=C=S | +12 ± 1 | 86 ± 1 |
| CC1=C=CCNC1=S.F | +53 ± 1 | 91 ± 1 |

* * *

Reactions of ClOOCl.O=C1CNS1

| product | reaction energy (kcal/mol) | barrier (kcal/mol) |
|---|---|---|
| [O-]C1=S(Cl)(OOCl)=[NH+]C1 | -12 ± 1 | 14 ± 2 |

* * *

Reactions of CC1(Br)CCN(Cl)O1

| product | reaction energy (kcal/mol) | barrier (kcal/mol) |
|---|---|---|
| Br.C=C1CCN(Cl)O1 | +21 ± 1 | 34 ± 1 |
| CC1(Br)CC=NO1.Cl | -17 ± 1 | 36 ± 1 |
| Br.CC1=CCN(Cl)O1 | +20 ± 1 | 37 ± 1 |
| CC(=O)CCN(Cl)Br | -7 ± 1 | 47 ± 2 |
| ClN1CCC(CBr)O1 | +3 ± 1 | 64 ± 1 |